Loss of acetaldehyde, calculated barrier and reaction energy (gas phase, no zero-point energy; products apart; closed-shell steps only)

barrier, reaction energy in kcal/mol
CNCC(C)C(C)=O | C/C=C\NC.CC=O | 66.7 ± 0.6 | 26.5 ± 0.6
C/C(O)=C/C(C)O | C=C(C)O.CC=O | 71.7 ± 0.3 | 17.3 ± 0.3
CC(=O)C(O)Cl | CC=O.O=CCl | 97.6 ± 0.4 | 17.4 ± 0.4
CC#CC(O)C(C)=O | CC#CC=O.CC=O | 101.0 ± 0.3 | 20.9 ± 0.3
CC(=O)C(O)C(=O)CS | CC=O.O=CC(=O)CS | 106.9 ± 0.6 | 27.1 ± 0.6
CC(=O)C(O)C(F)(F)F | CC=O.O=CC(F)(F)F | 108.1 ± 0.6 | 28.1 ± 0.6